Isomers, calculated energies in kcal/mol (gas phase, no zero-point energy; best shapes found; ±0.6 kcal/mol)

CC1=NSCOC1(C)O < C/C(=N\O)C(C)OC=S < CC1=C(C)N(O)SCO1
0.0, 28.5, 51.1

CC1N=CSCN1 < C=NC(C)NC=S < C=C/N=C\SCN < C=NC(C)/N=C\S < [C-]#[N+]C(C)NCS
0.0, 6.8, 18.1, 19.6, 21.6

C/C=[N+]1/[BH2-]SC=C1C=O < BN1C(C=S)=COC1C < C[C@H]1OC[C@]2(C=S)BN12
0.0, 12.6, 37.5

N#CCC(O)C=N < C=C=NC(O)C=N < C=C1[N-]C(O)C=[NH+]1 < C#CN1[C@H](N)[C@H]1O
0.0, 26.7, 38.6, 57.1

CCC(F)(Br)/C(C)=N\O < CCC(F)(Br)/C(C)=[NH+]/[O-] < C=C(NO)C(F)(Br)CC < CC[C@](F)(Br)[C@@]1(C)NO1 < CC/C(F)=C(\CBr)NO < [CH-]=C([NH2+]O)C(F)(Br)CC
0.0, 6.9, 10.7, 13.3, 14.9, 79.8

NC1=CC(=C=O)B(O)CC1 < N=C1CCB(O)C(=C=O)C1 < [NH2+]=C1CCB([O-])C(=C=O)C1 < NC12C=C(B(O)CC1)C2=O
0.0, 0.8, 49.4, 53.4